Loss of nitrogen, calculated barrier and reaction energy (electronic energies, gas phase; products apart)

(barrier, reaction energy; kcal/mol)
C[C@@H](P)[C@@H](/C=C(/F)Cl)N=N>>C[C@@H](P)/C=C/[C@H](F)Cl.N#N  15.0 ± 0.7  -57.2 ± 0.7
CCC1=C(Cl)C1N=N>>CCC1=CC1Cl.N#N  18.2 ± 0.6  -54.6 ± 0.6
CCC1=C(Cl)C1N=N>>CCC1C=C1Cl.N#N  18.8 ± 0.6  -45.2 ± 0.6
N#Cc1ccc(C/C(=N/[N+]#N)[O][Al-]([Cl])([Cl])[Cl])cc1>>N#Cc1ccc(C[N+]#C[O][Al-]([Cl])([Cl])[Cl])cc1.N#N  21.6 ± 1.3  -43.1 ± 1.3
C[C@@H](P)[C@@H](/C=C(/F)Cl)N=N>>C[C@@H](P)/C=C\[C@@H](F)Cl.N#N  22.8 ± 0.7  -55.3 ± 0.7